Addition, calculated barrier and reaction energy (gas phase, no zero-point energy; relative to separate molecules; closed-shell steps only)

(barrier, reaction energy; kcal/mol)
- C1=CC1.c1c[nH]cn1 → C1=CC1C1CNC=N1: 37.7 ± 0.6, -3.5 ± 0.6
- N/C=C(\F)PF.NC#CC1CC1 → N=C=C(C1CC1)C(F)(CN)PF: 34.0 ± 0.8, -26.9 ± 0.8
- C=P.OC1=CC1 → CPC1(O)C=C1: 15.6 ± 0.5, -30.8 ± 0.4
- BO.C1=CC1 → BOC1CC1: 47.0 ± 0.4, -39.6 ± 0.4
- CCNC=O.N/N=C1C=C/1Br → NNC1=C(Br)C1CCNC=O: 61.9 ± 0.8, -22.6 ± 0.8
- Nc1ccccc1.SC1=CC1 → N[C@H]1C=CC=C[C@@H]1[C@H]1C=C1S: 47.6 ± 0.9, 12.0 ± 0.8
- CC#CC1=CC1.Cl → CC#CC1(Cl)CC1: 28.8 ± 0.5, -37.9 ± 0.5
- Br.O=CC1=CC1 → OC(Br)C1=CC1: 17.2 ± 0.4, -11.7 ± 0.5
- CN.FCC1=CC1 → C[NH2+]C1(CF)[CH-]C1: 28.6 ± 0.5, 20.2 ± 0.5
- CO.OC1=CC1 → CO[C@H]1C[C@@H]1O: 46.4 ± 0.3, -38.7 ± 0.2